Calculated relative energies of isomers, kcal/mol (gas phase, no zero-point energy; best shapes found; ±0.6 kcal/mol)

CN1CC(N)CC1(C)C < CNC(C)(C)CC(C)=N < C=C(N)CC(C)(C)NC
0.0, 3.2, 5.1